Easiest computed reactions found for N=CC(F)(F)F, by partner (gas phase, electronic energies; relative to separate molecules; ±0.6 kcal/mol)

barrier and reaction energy in kcal/mol
diazomethane → FC(F)(F)C1CN=NN1   10.3   -30.3
formonitrile oxide → FC(F)(F)C1C=NON1   17.2   -13.0
2-methoxybutadiene → COC1=CCNC(C(F)(F)F)C1   19.4   -38.4
hydroxylamine → NC(NO)C(F)(F)F   35.4   -23.2
ethanol → CCOC(N)C(F)(F)F   43.1   -20.8
silane → FC(F)(F)[CH-][NH2+][SiH3]   44.6   +16.4